Isomers, calculated energies in kcal/mol (gas phase, electronic energies; best shapes found; ±0.7 kcal/mol)

C[C@@H]1OS[C@@H](C)C(C)(C)O1  0
CC(=S)C(C)(C)OC(C)O  2
C=C(S)C(C)(C)OC(C)O  4

---

CCC#C/C(C=O)=C/N  0
CCC#C/C(C=N)=C/O  6
NCC(=C=C1CC1)C=O  32